Calculated reaction energies (electronic energies, gas phase; products apart; from a machine-learned potential, ±0.6 kcal/mol)

Start: NCN(O)C(S)=C1CC(O)C1
- C=N.O/N=C(/S)[C@H]1C[C@@H](O)C1: energy change +8.6 kcal/mol
- C/C(CC=O)=C(\S)N(O)CN: energy change -15.8 kcal/mol
- C/C(CC=O)=C(/S)N(O)CN: energy change -13.4 kcal/mol


Start: CC1(Br)CCSC1
- Br.CC1=CCSC1: energy change +19.7 kcal/mol
- Br.C=C1CCSC1: energy change +23.9 kcal/mol
- Br.CC1=CSCC1: energy change +19.4 kcal/mol
- BrCC1CCSC1: energy change +3.0 kcal/mol


Start: C=C(N)OC(=N)C#CC
- CC#CC#N.CC(N)=O: energy change -19.8 kcal/mol
- CC(=C=C=N)CC(N)=O: energy change -17.6 kcal/mol
- C=C=N.CC#CC(N)=O: energy change +8.9 kcal/mol